Isomers by computed energy, kJ/mol (gas phase, no zero-point energy; best shapes found; ±3 kJ/mol)

CCC1(C)N=C[SiH2]O1 < CC1(C)CO[SiH2]C=N1 < C=NC1(C)CO[SiH2]C1 < C=C(C)CO[SiH2]C=N < CC(C)(C=O)/N=C\[SiH3]
0, 36, 46, 112, 214

CC/C(CN)=C(\C)C(F)S < CCC(S)(CN)/C(C)=C\F < CC[C@@]1([C@@H](C)[C@@H](F)S)CN1
0, 7, 35

C=CCN/N=C(/N)N(C)O < C=CCC(N)(N=N)N(C)O < CN(O)[C@@]1(N)C[C@H]2CNN21
0, 22, 82

C[C@@]1(F)CC[C@@H]1S < C/C(S)=C/CCF < CC(F)(S)C1CC1 < FC(CS)C1CC1
0, 1, 20, 33

CC(=O)NCCNBO < C[C@@H]1NC[C@@H](NBO)O1 < CC(=O)NC/C=[NH+]\[BH2-]O
0, 62, 158

CCC#CCC1C2N=[PH]12 < C=C/C(CC)=[N+]1/C=C[P-]1 < C=C=C(CC)/N=C/C=P < C=C=C(CC)N1C2C=[PH]21 < C#C/C(CC)=N/C=C\P < C=C=C(CC)[N+]1=CC[P-]1
0, 10, 11, 25, 30, 76

C[C@@H]1CO[C@H](Br)C(=O)C1 < CC(CBr)CC(=O)C=O < C[C@H]1C=C(O)[C@@H](Br)OC1 < C=C(C)CC(=O)C(O)Br < CC1COC(Br)=C(O)C1 < CC(C=O)C/C(O)=C/Br < C=CCOC(Br)C(=C)O
0, 29, 32, 36, 48, 50, 138

CC1=CSN(C)C(O)(F)C1 < CC1=CSC(F)(N(C)O)C1 < C/C(C=S)=C/C(F)N(C)O
0, 137, 217

O/C=C\N=C/Cl < O/C=C/N=C/Cl < [C-]#[N+]C(Cl)CO < O[C@@H]1C=N[C@H]1Cl < O[C@@H](Cl)[C@H]1C=N1 < Cl[C@@H]1N[C@H]2O[C@@H]12
0, 31, 57, 75, 115, 138

N=CC(=S)/C(F)=N\S < F/C(=N/S)C1=CNS1 < F/C(=N/S)C1(S)C=N1 < N=C=C1S[SH]=NC1F < F/C(=N/S)[C@@]12N[C@@H]1S2
0, 48, 97, 114, 156